Calculated reactions (gas phase, no zero-point energy; relative to the pair in contact; from a machine-learned potential, ±0.03 eV)

reactant: C=[N+]([O-])[O-].CSc1ccco1
product: C/[S+]=C1/OC=CC1CN([O-])[O-]
barrier: 1.06 eV

reactant: C=[N+]([O-])[O-].CSc1ccco1
product: C=[N+]([O-])OC.[S-]c1ccco1
barrier: 1.13 eV

reactant: C=[N+]([O-])[O-].CSc1ccco1
product: CSc1cc[c-]o1.C[N+](=O)[O-]
barrier: 1.14 eV

reactant: C=[N+]([O-])[O-].CSc1ccco1
product: CSc1[c-]cco1.C[N+](=O)[O-]
barrier: 1.25 eV

reactant: C=[N+]([O-])[O-].CSc1ccco1
product: C=[N+]([O-])Oc1ccco1.C[S-]
barrier: 1.79 eV

reactant: C=[N+]([O-])[O-].CSc1ccco1
product: C=N[O-].CS(=O)c1ccco1
barrier: 2.44 eV